Calculated start, saddle point and product (gas phase, electronic energies; from a machine-learned potential, ±2 kJ/mol)

CCC(N)(F)/N=N/S → CCC(N)(F)NN=S ([1,3] hydrogen shift)

Start (Å)
C -0.55 -1.83 -0.43
C -0.92 -0.57 0.33
C 0.27 0.31 0.67
N -0.10 1.38 1.52
F 1.25 -0.49 1.24
N 0.99 0.94 -0.46
N 0.30 0.99 -1.50
S 1.05 1.74 -2.83
H -0.08 -1.59 -1.38
H 0.13 -2.45 0.14
H -1.45 -2.41 -0.64
H -1.63 0.04 -0.22
H -1.39 -0.83 1.28
H 0.71 1.93 1.77
H -0.55 1.05 2.36
H 2.22 2.04 -2.25

Saddle point (Å), 123 kJ/mol above the start
C -0.42 -1.82 -0.47
C -0.85 -0.62 0.35
C 0.26 0.38 0.59
N -0.15 1.45 1.41
F 1.36 -0.30 1.14
N 0.83 0.92 -0.65
N 0.04 1.30 -1.57
S 1.03 1.86 -2.79
H -0.09 -1.52 -1.47
H 0.40 -2.35 0.01
H -1.25 -2.51 -0.59
H -1.66 -0.08 -0.14
H -1.21 -0.94 1.33
H 0.61 2.09 1.59
H -0.53 1.11 2.28
H 1.88 1.29 -1.44

Product (Å), -2 kJ/mol from the start
C -0.35 -1.80 -0.50
C -0.82 -0.61 0.31
C 0.27 0.41 0.56
N -0.18 1.47 1.36
F 1.38 -0.24 1.13
N 0.85 0.93 -0.67
N 0.09 1.45 -1.58
S 0.77 1.91 -2.96
H -0.00 -1.50 -1.48
H 0.46 -2.32 0.00
H -1.17 -2.50 -0.64
H -1.62 -0.08 -0.19
H -1.19 -0.92 1.29
H 0.55 2.14 1.56
H -0.60 1.15 2.22
H 1.84 0.77 -0.86

Changing bonds at start, saddle and product (Å; atoms numbered as listed): S8–H16 1.35, 1.70, 2.61; N6–H16 2.43, 1.36, 1.02


C=C[B-]1(C)[NH2+]O1 → C=C[B-]1(C)N[OH+]1 ([1,2] hydrogen shift)

Start (Å)
C -0.16 2.15 -0.06
C -0.51 1.03 0.58
B -0.24 -0.42 0.05
C 0.48 -0.68 -1.34
O -1.15 -1.48 0.55
N 0.14 -1.47 1.20
H -0.37 3.13 0.32
H 0.37 2.10 -1.01
H -1.04 1.15 1.52
H -0.15 -0.31 -2.16
H 1.44 -0.16 -1.42
H 0.66 -1.74 -1.53
H 0.63 -2.33 1.01
H 0.02 -1.26 2.18

Saddle point (Å), 178 kJ/mol above the start
C -0.21 2.15 -0.12
C -0.38 1.07 0.64
B -0.06 -0.39 0.17
C 0.49 -0.71 -1.28
O -1.08 -1.46 0.66
N 0.41 -1.36 1.30
H -0.44 3.15 0.23
H 0.16 2.07 -1.14
H -0.75 1.23 1.65
H -0.18 -0.32 -2.05
H 1.46 -0.24 -1.44
H 0.60 -1.78 -1.46
H 0.83 -2.22 0.97
H -0.73 -1.48 1.77

Product (Å), 68 kJ/mol from the start
C -0.34 2.10 -0.09
C -0.22 1.03 0.71
B 0.18 -0.40 0.20
C 0.54 -0.69 -1.30
O -0.90 -1.56 0.79
N 0.54 -1.38 1.29
H -0.60 3.08 0.29
H -0.18 2.03 -1.15
H -0.38 1.19 1.77
H -0.17 -0.24 -2.00
H 1.52 -0.28 -1.54
H 0.57 -1.76 -1.52
H 0.96 -2.22 0.90
H -1.40 -1.19 1.53

Bond lengths, start to saddle to product (Å; atoms in order): N6–H14 1.01, 1.24, 1.96; O5–H14 2.02, 1.17, 0.96


O/N=C(\F)C1CNP(O)C1 → F.[O-][N+]#CC1CNP(O)C1 (loss of hydrogen fluoride)

Start (Å)
O 2.18 2.39 -2.29
N 1.94 1.86 -1.03
C 0.97 1.06 -0.93
F 0.22 0.75 -2.01
C 0.57 0.40 0.33
C 0.72 -1.12 0.27
N -0.09 -1.57 1.40
P -1.59 -0.81 1.54
O -2.47 -1.29 0.21
C -0.89 0.70 0.73
H 1.51 2.03 -2.89
H 1.24 0.78 1.10
H 0.35 -1.51 -0.68
H 1.76 -1.42 0.40
H 0.01 -2.53 1.70
H -3.18 -1.87 0.49
H -0.95 1.56 1.39
H -1.52 0.90 -0.14

Saddle point (Å), 182 kJ/mol above the start
O 1.85 2.26 -2.48
N 1.92 1.94 -1.20
C 1.23 1.19 -0.60
F 0.12 0.73 -2.27
C 0.68 0.43 0.51
C 0.80 -1.09 0.31
N -0.08 -1.58 1.36
P -1.57 -0.80 1.48
O -2.42 -1.19 0.11
C -0.81 0.74 0.75
H 0.94 1.54 -2.66
H 1.27 0.71 1.39
H 0.47 -1.35 -0.70
H 1.82 -1.43 0.46
H -0.02 -2.56 1.59
H -3.17 -1.74 0.34
H -0.94 1.60 1.41
H -1.31 0.92 -0.19

Product (Å), 51 kJ/mol from the start
O 1.84 2.24 -2.50
N 1.48 1.65 -1.49
C 1.15 1.10 -0.53
F 0.29 1.37 -4.46
C 0.69 0.40 0.67
C 0.80 -1.12 0.55
N 0.01 -1.57 1.68
P -1.49 -0.80 1.83
O -2.38 -1.28 0.52
C -0.79 0.70 1.00
H 0.87 1.73 -3.84
H 1.31 0.72 1.51
H 0.41 -1.45 -0.42
H 1.84 -1.45 0.64
H 0.10 -2.53 1.96
H -3.10 -1.85 0.79
H -0.89 1.59 1.62
H -1.37 0.85 0.09

Bond lengths, start to saddle to product (Å; atoms in order): O1–H11 0.97, 1.17, 1.73; C3–F4 1.35, 2.06, 4.04; F4–H11 2.01, 1.21, 0.93